Calculated reactions, lowest barriers found (gas phase, no zero-point energy; products apart; closed-shell steps only; ±3 kJ/mol)

Start: CC1(Cl)OCCNN1[SiH3]

| product | reaction energy (kJ/mol) | barrier (kJ/mol) |
|---|---|---|
| C=C(Cl)N([SiH3])NCCO | 67 | 274 |
| C/C(Cl)=N\[SiH3].C=N.C=O | 114 | 320 |
| C=C(Cl)OCCNN[SiH3] | 92 | 326 |
| C[C@@]1(Cl)OC[C@@H](N)N1[SiH3] | -124 | 366 |